Loss of hydrogen sulfide, calculated (gas phase, no zero-point energy; products apart; closed-shell steps only; from a machine-learned potential, ±0.6 kcal/mol)

(reaction energy; kcal/mol)
CC1(S)CN1N → C=C(C)N=N.S: +3.4
CC(C)OCC(C)(S)CF → C/C(=C/OC(C)C)CF.S: +19.9
C=C(S)[C@@H](C)[C@H](C)O → C#C[C@@H](C)[C@H](C)O.S: +35.2
CC1(S)C=CCC1=C=O → CC1=CC=CC1=C=O.S: +5.2
OC1(S)OCCS1 → O=C1OCCS1.S: -7.0
C[C@@H](C1=CS1)[C@H](O)S → CC(C=O)C1=CS1.S: +13.8